Calculated reactions and barriers (electronic energies, gas phase; relative to separate molecules; from a machine-learned potential, ±0.8 kcal/mol)

reactant: CC(SN)[N:2]=[CH2:1].NC[CH:4](C#[CH:3])[Cl:5]
product: CC(SN)[N:2]([CH2:1][Cl:5])[CH:3]=C=[CH:4]CN
bonds: broken C4–Cl5; formed C1–Cl5, N2–C3
barrier: 26.2 kcal/mol
reaction energy: -21.6 kcal/mol